Easiest reactions found, calculated (gas phase, electronic energies; relative to separate molecules; ±2 kJ/mol)

Start: Oc1ccccc1.Oc1ccco1
- O=C1C=CC=C[C@@H]1[C@@H]1C=C(O)OC1: barrier 135 kJ/mol   reaction energy +31 kJ/mol  (addition)
- O=C1C=CC=C[C@@H]1[C@H]1C=C(O)OC1: barrier 135 kJ/mol   reaction energy +33 kJ/mol  (addition)
- O=C1OC=C[C@@H]1[C@@H]1C=C(O)C=CC1: barrier 140 kJ/mol   reaction energy -5 kJ/mol  (addition)
- O[C@@]12C=CC=C[C@@H]1[C@@]1(O)C=C[C@@H]2O1: barrier 159 kJ/mol   reaction energy +69 kJ/mol  ([4+2] cycloaddition)
- O=C1C=CC=C[C@@H]1[C@@H]1CC=C(O)O1: barrier 171 kJ/mol   reaction energy +28 kJ/mol  (addition)
- OC1=C[C@@H]2C=C[C@H]1[C@@H]1C=CO[C@]21O: barrier 182 kJ/mol   reaction energy +40 kJ/mol  ([4+2] cycloaddition)
- O=C1OC=C[C@@H]1[C@H]1C=CCC=C1O: barrier 217 kJ/mol   reaction energy -5 kJ/mol  (addition)


Start: CBC.c1coc(C2CCC2)c1
- CB(C)[C@@H]1C=C[C@@H](C2CCC2)O1: barrier 114 kJ/mol   reaction energy -40 kJ/mol  (addition)
- CB(C)C1(C2CCC2)C=CCO1: barrier 126 kJ/mol   reaction energy -41 kJ/mol  (addition)
- C[BH-]1CC2(C3CCC3)C=CC[O+]12: barrier 216 kJ/mol   reaction energy -21 kJ/mol


Start: C=CC(=C)OC.Clc1ccco1
- C=C[C@@]1(OC)C[C@]2(Cl)C=C[C@H]1O2: barrier 123 kJ/mol   reaction energy -35 kJ/mol  ([4+2] cycloaddition)
- CO/C(C)=C/Cc1coc(Cl)c1: barrier 203 kJ/mol   reaction energy -93 kJ/mol  (addition)
- C=C=C(CC1CC=C(Cl)O1)OC: barrier 209 kJ/mol   reaction energy +26 kJ/mol  (addition)
- C=C(OC)C(=C)C1(Cl)C=CCO1: barrier 232 kJ/mol   reaction energy -40 kJ/mol  (addition)


Start: C#C[C@@]1(O)O[C@@H]2N[C@@H]21
- C#CC(=O)C(N)C=O: barrier 102 kJ/mol   reaction energy -160 kJ/mol
- C#C/C(O)=C/NC=O: barrier 162 kJ/mol   reaction energy -208 kJ/mol
- C#CC(=O)[C@H]1N[C@H]1O: barrier 177 kJ/mol   reaction energy -98 kJ/mol
- C#CC(O)(O)C1C=N1: barrier 208 kJ/mol   reaction energy -20 kJ/mol